Calculated reaction energies (electronic energies, gas phase; products apart; closed-shell steps only; ±2 kJ/mol)

Reactions of CN1[C@]2(C)CCC[C@]12N
→ CNC1(C)CCCC1=N: ΔE = -58 kJ/mol
→ CCCC1(C)C(=N)N1C: ΔE = 73 kJ/mol


Reactions of COC(=NCN)OC
→ COC(=O)N(C)CN: ΔE = -108 kJ/mol
→ C=N.COC(=N)OC: ΔE = 75 kJ/mol
→ C.COC(=O)/N=C/N: ΔE = -95 kJ/mol
→ COC.NCN=C=O: ΔE = 15 kJ/mol